Calculated reaction energies (gas phase, electronic energies; products apart; machine-learned potential, ±3 kJ/mol)

COC(=S)O[C@H](N)[C@@H]1CCO1
  COC(=O)S.N=CC1CCO1   ΔE 51 kJ/mol
  COC(O)=S.N=CC1CCO1   ΔE 73 kJ/mol
  COC(O)=S.N/C=C1/CCO1   ΔE 74 kJ/mol
  CO.S=C1N[C@H]([C@@H]2CCO2)O1   ΔE 120 kJ/mol  (loss of methanol)
  C=CC(N)OC(=S)OC.C=O   ΔE 57 kJ/mol  (retro-[2+2] cycloaddition)
  COC=S.NC(=O)C1CCO1   ΔE 14 kJ/mol
  C=C.COC(=S)OC(N)C=O   ΔE 55 kJ/mol  (retro-[2+2] cycloaddition)
C#CCC(=O)CCC(C)=O
  C#CCC1(O)CC=C(C)O1   ΔE 25 kJ/mol
  CC(=O)CCc1ccco1   ΔE -116 kJ/mol
  CC(=O)CCC1C=C=CO1   ΔE 183 kJ/mol
  C#CCC(=O)CCC(=C)O   ΔE 61 kJ/mol  ([1,3] hydrogen shift)
CC12CB1C2=O
  C=BC(C)=C=O   ΔE -108 kJ/mol
  CC1=CBC1=O   ΔE -118 kJ/mol